[1,3] hydrogen shift, calculated (electronic energies, gas phase; closed-shell steps only; ±0.02 eV)

barrier, reaction energy in eV
- C=C1C=C(O)CCC1C → C=C1CC(=O)CCC1C: 2.65, -0.22
- C[C@@H]1OCN1[C@H](Cl)CN → CC1OCN1[C-](Cl)C[NH3+]: 3.06, 2.69
- CS(=O)CS(N)(=O)=O → CS(=O)C=S(N)(=O)O: 2.82, 1.75
- OCOC(=S)C(O)C[SiH3] → OCO/C(S)=C(\O)C[SiH3]: 2.89, 0.40
- CCC(C=S)OC[SiH2]C → CC/C(=C\S)OC[SiH2]C: 2.73, -0.18
- CC1=C(O)N(C)SN1C → CC1=C([O-])[NH+](C)SN1C: 1.93, 0.66
- CC1=C(N)N=C(N)CO1 → CC1OCC(N)=NC1=N: 2.75, -0.28
- C=CC#[N+]CO → C=C/C=N/C=[OH+]: 2.59, -0.17
- CC(C)CS(N)(=O)=O → CC(C)C=S(N)(=O)O: 2.99, 2.13
- NS(=O)(=O)CC(F)(F)F → N=S(=O)(O)CC(F)(F)F: 2.08, 1.08
- NS(=O)(=O)CC=O → NS(=O)(O)=CC=O: 2.25, 1.32
- CC(=O)CS(N)(=O)=O → C/C(O)=C/S(N)(=O)=O: 2.81, 0.16
- NC(=O)CS(N)(=O)=O → N/C(O)=C\S(N)(=O)=O: 2.56, 0.75
- CC(=O)C(=C=N)C(C)=O → C=C(O)C(=C=N)C(C)=O: 2.70, 0.37
- C/C(=C\F)NO → C/C(CF)=N\O: 2.18, -0.67